Calculated barriers (electronic energies, gas phase; closed-shell steps only; machine-learned potential, ±3 kJ/mol)

reaction, barrier (kJ/mol)
C=C(Cl)[C@@]1(NC)CC[C@@H]1N>>C=C(Cl)C(CCC=N)NC  364
C=C(Cl)[C@@]1(NC)CC[C@@H]1N>>C=C(Cl)C(C=N)(CC)NC  382
C=C([SiH3])/C=C(\Br)C(C)O>>C[C@@H](O)[C@]1(Br)C=C([SiH3])C1  199
C=C([SiH3])/C=C(\Br)C(C)O>>C=C([SiH3])CC(Br)C(C)=O  294
C=C([SiH3])/C=C(\Br)C(C)O>>C=C=C([SiH3])[C@@H](Br)[C@H](C)O  300
C=C([SiH3])/C=C(\Br)C(C)O>>C=C/C(Br)=C/C(=C)[SiH3].O  305
C=C([SiH3])/C=C(\Br)C(C)O>>C/C([SiH3])=C\[C@@]1(Br)C[C@H]1O  316
C=C([SiH3])/C=C(\Br)C(C)O>>C/C([SiH3])=C/C(Br)=C(\C)O  344
C=C([SiH3])/C=C(\Br)C(C)O>>C=C([SiH3])/C=C\Br.CC=O  367